Calculated reactions, lowest barriers found (gas phase, electronic energies; reactants and products apart; closed-shell steps only)

From C=C(F)C1=NN1.N#CC/C=N/O

| product | reaction energy (kcal/mol) | barrier (kcal/mol) |
|---|---|---|
| O/N=C/CC1=NCC(F)=C2NN12 | -7 ± 1 | 32 ± 1 |
| C[C@@](F)(C1=NN1)[C@@H](CC#N)N=O | -9 ± 1 | 39 ± 1 |
| C[C@@](F)(C1=NN1)[C@H](CC#N)N=O | -10 ± 1 | 41 ± 1 |


From OC1(S)C=C1Br.SC1=NCC1

| product | reaction energy (kcal/mol) | barrier (kcal/mol) |
|---|---|---|
| O[C@]1(S)[C@@H](N2CCC2=S)[C@@H]1Br | -56 ± 1 | 15 ± 1 |


From C1=C2CCCP2C1

| product | reaction energy (kcal/mol) | barrier (kcal/mol) |
|---|---|---|
| C=CC1=PCCC1 | -17 ± 1 | 17 ± 1 |
| C=CCC1=CCP1 | 8 ± 1 | 62 ± 1 |
| C1=P2=C(C1)CCC2 | 52 ± 2 | 67 ± 1 |
| C=CCC1=PCC1 | 5 ± 1 | 72 ± 1 |
| CCCC1=CC=P1 | 28 ± 1 | 87 ± 1 |


From S=C1CNCN1.S=C=C=C1CO1

| product | reaction energy (kcal/mol) | barrier (kcal/mol) |
|---|---|---|
| [O-]C(=C=C=S)CSC1=[NH+]CNC1 | -37 ± 1 | -4 ± 1 |
| O=C1CSC2(CNCN2)C1=C=S | -64 ± 1 | -3 ± 1 |


From CCC/C=C(/S)Cl

| product | reaction energy (kcal/mol) | barrier (kcal/mol) |
|---|---|---|
| CCCC=C=S.Cl | 17 ± 1 | 51 ± 1 |
| CCCCC(=S)Cl | -6 ± 1 | 55 ± 1 |


From O=C=C(F)C(=O)Br

| product | reaction energy (kcal/mol) | barrier (kcal/mol) |
|---|---|---|
| O=C1OC(Br)=C1F | 20 ± 1 | 22 ± 1 |
| O=C=C(Br)C(=O)F | -16 ± 1 | 54 ± 1 |


From CC(=C=CCO)C(=N)S

| product | reaction energy (kcal/mol) | barrier (kcal/mol) |
|---|---|---|
| CC(=C=CCO)C(N)=S | -11 ± 1 | 29 ± 1 |
| CC#CCCO.N=C=S | 7 ± 1 | 44 ± 1 |
| C#CC(C)C(=N)S.C=O | 25 ± 1 | 53 ± 1 |
| CC(=C=CCO)C#N.S | 9 ± 1 | 56 ± 1 |


From C=C=C=C(C)C(CN)CO

| product | reaction energy (kcal/mol) | barrier (kcal/mol) |
|---|---|---|
| C=C=C/C(C)=C/CO.C=N | 16 ± 1 | 51 ± 1 |
| CC1=C=CCOCC1CN | 0 ± 1 | 85 ± 1 |
| C=C=C=C(C)CCN.C=O | 21 ± 1 | 94 ± 1 |
| C=C=C=C(C)CCO.C=N | 25 ± 1 | 107 ± 1 |
| CC1=C=CC[C@@H](N)[C@@H]1CO | 1 ± 1 | 126 ± 1 |


From CNC(=N)C=O.CSN1CCN1

| product | reaction energy (kcal/mol) | barrier (kcal/mol) |
|---|---|---|
| CNC(=N)C(O)N1CCN1SC | -23 ± 1 | 22 ± 1 |


From C=C(N)/C(F)=C\CNN

| product | reaction energy (kcal/mol) | barrier (kcal/mol) |
|---|---|---|
| NC1=C(F)CCNNC1 | -9 ± 1 | 56 ± 1 |


From F[C@@]12SC=C(CCN1Cl)[C@H]2Br

| product | reaction energy (kcal/mol) | barrier (kcal/mol) |
|---|---|---|
| FC1(Br)C=C(C=S)CCN1Cl | -20 ± 1 | 21 ± 1 |
| FC1=NCC/C(=C/SCl)C1Br | -47 ± 1 | 46 ± 2 |
| Cl.F[C@]12N=CCC(=CS1)[C@H]2Br | -13 ± 1 | 56 ± 2 |


From C=C1CCPO1.C[C@@H]1C=C[C@H]1Br

| product | reaction energy (kcal/mol) | barrier (kcal/mol) |
|---|---|---|
| C[C@@H]1C[C@@H](CC2=CCPO2)[C@H]1Br | -32 ± 1 | 30 ± 1 |
| CC1=C[C@@H](C[C@@H]2CCPO2)[C@H]1Br | -27 ± 1 | 33 ± 1 |
| C[C@H]1C(Br)=C[C@H]1[C@@]1(C)CCPO1 | -25 ± 1 | 44 ± 1 |
| C[C@@H]1C([C@@]2(C)CCPO2)=C[C@H]1Br | -28 ± 1 | 75 ± 1 |